Lowest calculated barriers found (gas phase, electronic energies; products apart; closed-shell steps only)

O=[N+]([O-])[C@H]1CC[C@H](CF)CC1
- FCC1CC=CCC1.O=NO: ΔE 86 ± 3 kJ/mol, activation energy 222 ± 3 kJ/mol
- O=NO[C@H]1CC[C@H](CF)CC1: ΔE 9 ± 3 kJ/mol, activation energy 267 ± 3 kJ/mol
- ON1O[C@@H]2C[C@H]1CC[C@H]2CF: ΔE 55 ± 3 kJ/mol, activation energy 309 ± 9 kJ/mol
- [O-]/[N+]1=C/CCC(CF)CCO1: ΔE 123 ± 3 kJ/mol, activation energy 425 ± 4 kJ/mol

* * *

CC1CCCCC1
- C.C1=CCCCC1: ΔE 88 ± 1 kJ/mol, activation energy 413 ± 8 kJ/mol
- C=CCCCCC: ΔE 96 ± 1 kJ/mol, activation energy 507 ± 1 kJ/mol

* * *

C1CCC(C2CC2)CC1
- C/C=C/C1CCCCC1: ΔE -29 ± 2 kJ/mol, activation energy 303 ± 9 kJ/mol
- C=CCC1CCCCC1: ΔE -20 ± 2 kJ/mol, activation energy 304 ± 9 kJ/mol
- C=C(C)C1CCCCC1: ΔE -32 ± 2 kJ/mol, activation energy 307 ± 9 kJ/mol
- CCC=C1CCCCC1: ΔE -31 ± 2 kJ/mol, activation energy 330 ± 9 kJ/mol

* * *

COCC1CCCCC1
- C=C1CCCCC1.CO: ΔE 63 ± 2 kJ/mol, activation energy 312 ± 2 kJ/mol
- C=O.CC1CCCCC1: ΔE 36 ± 2 kJ/mol, activation energy 369 ± 9 kJ/mol
- COC1CCCCCC1: ΔE 23 ± 2 kJ/mol, activation energy 444 ± 2 kJ/mol

* * *

O[C@H]1CC[C@@H](C(F)F)CC1
- F.F[C@@H]1O[C@H]2CC[C@@H]1CC2: ΔE 28 ± 3 kJ/mol, activation energy 307 ± 3 kJ/mol
- FC(F)C1CC=CCC1.O: ΔE 56 ± 3 kJ/mol, activation energy 307 ± 3 kJ/mol
- CCC(CCC=O)C(F)F: ΔE 55 ± 3 kJ/mol, activation energy 377 ± 3 kJ/mol

* * *

CC(=O)[C@H]1CC[C@H](CO)CC1
- C=C1CCC(C(C)=O)CC1.O: ΔE 42 ± 2 kJ/mol, activation energy 305 ± 2 kJ/mol
- C.O=C=C1CCC(CO)CC1: ΔE 112 ± 2 kJ/mol, activation energy 375 ± 2 kJ/mol
- C=O.CC(=O)C1CCCCC1: ΔE 83 ± 2 kJ/mol, activation energy 389 ± 2 kJ/mol

* * *

CC(=O)N[C@H]1CC[C@@H](S)CC1
- C=C(O)N[C@H]1CC[C@@H](S)CC1: ΔE 110 ± 3 kJ/mol, activation energy 279 ± 3 kJ/mol
- CC(=O)NC1CC=CCC1.S: ΔE 85 ± 3 kJ/mol, activation energy 318 ± 3 kJ/mol
- C.O=C=N[C@H]1CC[C@@H](S)CC1: ΔE 65 ± 3 kJ/mol, activation energy 357 ± 3 kJ/mol

* * *

CC(=O)[C@H]1CC[C@@H](CO)CC1
- C=C1CCC(C(C)=O)CC1.O: ΔE 39 ± 2 kJ/mol, activation energy 323 ± 2 kJ/mol
- CC(=O)OCC1CCCCC1: ΔE -56 ± 2 kJ/mol, activation energy 329 ± 2 kJ/mol
- C=O.CC(=O)C1CCCCC1: ΔE 80 ± 2 kJ/mol, activation energy 403 ± 2 kJ/mol